Addition, calculated (gas phase, electronic energies; relative to separate molecules; closed-shell steps only; machine-learned potential, ±0.8 kcal/mol)

(reaction energy, barrier; kcal/mol)
- CC(=O)O.N#CCCC(=O)F → CC(=O)OC(O)(F)CCC#N: -5.2, 12.5
- O=C(F)CO.O=CO → O=COC(O)(F)CO: -3.7, 14.1
- CP(C)CC(=O)F.NN → CP(C)CC(O)(F)NN: -10.7, 28.8
- O=C(F)CCCl.Oc1ccccc1 → O=C1C=CC=C[C@H]1[C@](O)(F)CCCl: 11.9, 32.5
- O=C(F)CS.c1ccoc1 → O=C(F)CSC1C=CCO1: -5.0, 34.6
- Br.O=C(F)Cc1ccc(C(F)(F)F)cc1 → O=C(F)C[C@@]1(Br)C=C[C@@H](C(F)(F)F)C=C1: 13.6, 39.8
- C=CO.O=C(F)Cc1cccs1 → O=CCC1(CC(=O)F)CC=CS1: -11.7, 40.4
- C#N.C=CCCC(=O)F → C=CC/C=C(/F)OC=N: 18.8, 47.2
- CC#CCC(=O)F.OO → C/C=C(\CC(=O)F)OO: -30.0, 50.0
- C1=CCC=C1.CC(C)CC(=O)F → CC(C)[C@H](C(=O)F)[C@@H]1C=CCC1: -17.2, 51.2
- C=CO.O=C(F)CCF → OCCO/C(F)=C\CF: 12.9, 53.3
- CC/C=C/Br.CC1(PO)C=N1 → CCC[C@H](Br)OP[C@@]1(C)C=N1: -17.3, 54.8
- O=C(F)CC1CCC1.c1cc[nH]c1 → O=C(F)[C@H](C1CCC1)[C@@H]1C=CCN1: 5.9, 55.4
- C=CO.CC(C)(C)CC(=O)F → CC(C)(C)CC(F)OCC=O: 2.0, 61.5
- CNC.O=C(F)CO → C[NH+](C)C(O)(F)[CH-]O: 51.8, 65.5